Isomers, calculated energies in kcal/mol (electronic energies, gas phase; best shapes found; from a machine-learned potential, ±0.6 kcal/mol)

| isomer | energy |
|---|---|
| CCC(Br)/C(C)=N/C | 0 |
| C/N=C(\C)C(C)CBr | 1 |
| C=C(C)C(C)(Br)NC | 3 |
| CN/C(C)=C(\C)CBr | 4 |
| CN/C(C)=C(/C)CBr | 4 |

---

| isomer | energy |
|---|---|
| CC1(O)CCBCN1 | 0 |
| BC(CC)NC(C)=O | 3 |
| B[C@H]1CC[C@](C)(O)N1 | 12 |
| BC(N)CCC(C)=O | 17 |
| BC(N)CCC(=C)O | 29 |

---

| isomer | energy |
|---|---|
| C=C(C)[SiH2]Cl | 0 |
| CC(C)=[SiH]Cl | 22 |
| CC1(Cl)C[SiH2]1 | 48 |
| CC(=[SiH2])CCl | 56 |

---

| isomer | energy |
|---|---|
| CBNCC(=O)O | 0 |
| C[BH-]1[NH2+]C1C(=O)O | 20 |
| C[BH2-]/[NH+]=C/C(=O)O | 38 |
| C[BH2-][NH+]=C=C(O)O | 86 |

---

| isomer | energy |
|---|---|
| C=CC(=C)/N=C(\C)OCF | 0 |
| CC1=C(/N=C(\C)OCF)C1 | 32 |
| C=C(/N=C1/CC1C)OCF | 35 |

---

| isomer | energy |
|---|---|
| C=CC1=C(C)NOC1O | 0 |
| C=C(/C=C\C)NOC=O | 3 |
| C/C=C(C=O)\C(C)=[NH+]/[O-] | 3 |
| C=C1NOC(O)/C1=C/C | 6 |
| C=C(NO)/C(C=O)=C\C | 9 |